[R]NC(=O)O (loss of water): computed barriers against R (gas phase, electronic energies; products apart; closed-shell steps only; lowest routes found)

R = 4-(trifluoromethyl)phenyl: O=C(O)Nc1ccc(C(F)(F)F)cc1 → O.O=C=Nc1ccc(C(F)(F)F)cc1

| R | barrier (kcal/mol) | reaction energy (kcal/mol) |
|---|---|---|
| bromo | 53.2 ± 0.4 | 22.4 ± 0.3 |
| chloro | 53.6 ± 0.4 | 25.0 ± 0.3 |
| cyano | 54.5 ± 0.4 | 22.4 ± 0.4 |
| ethynyl | 55.5 ± 0.4 | 21.6 ± 0.4 |
| trifluoromethyl | 56.0 ± 0.6 | 22.0 ± 0.6 |
| 4-aminophenyl | 56.3 ± 0.8 | 22.8 ± 0.8 |
| 4-fluorophenyl | 56.3 ± 0.8 | 23.5 ± 0.8 |
| methylsulfonyl | 56.4 ± 0.6 | 21.2 ± 0.6 |
| 4-cyanophenyl | 56.5 ± 0.8 | 24.7 ± 0.8 |
| 4-methylphenyl | 56.5 ± 0.8 | 23.2 ± 0.8 |
| 4-(trifluoromethyl)phenyl | 56.5 ± 1.0 | 24.3 ± 1.0 |
| trifluoromethoxy | 56.5 ± 0.6 | 32.2 ± 0.6 |
| 2-thienyl | 56.5 ± 0.6 | 22.8 ± 0.6 |
| 2-furyl | 56.8 ± 0.6 | 22.2 ± 0.6 |
| 4-pyridyl | 56.9 ± 0.7 | 24.9 ± 0.7 |
| mercapto | 56.9 ± 0.4 | 23.9 ± 0.3 |
| phenoxy | 57.0 ± 0.8 | 30.5 ± 0.8 |
| isopropenyl | 57.2 ± 0.5 | 21.8 ± 0.5 |
| tert-butyl | 57.2 ± 0.6 | 21.3 ± 0.6 |
| methylthio | 57.3 ± 0.4 | 23.7 ± 0.4 |
| trimethylsilyl | 57.3 ± 0.6 | 12.8 ± 0.6 |
| methoxy | 57.6 ± 0.4 | 30.6 ± 0.4 |
| silyl | 57.6 ± 0.3 | 13.4 ± 0.3 |
| acetoxy | 57.9 ± 0.6 | 29.1 ± 0.6 |
| dimethylphosphino | 57.9 ± 0.5 | 18.0 ± 0.5 |
| dimethylamino | 58.1 ± 0.5 | 28.5 ± 0.5 |
| hydroxy | 58.2 ± 0.4 | 31.1 ± 0.3 |
| cyanomethyl | 58.3 ± 0.5 | 25.1 ± 0.5 |
| cyclobutyl | 58.4 ± 0.6 | 22.6 ± 0.6 |
| oxiranyl | 58.4 ± 0.5 | 23.6 ± 0.5 |
| cyclopropyl | 58.4 ± 0.5 | 23.2 ± 0.5 |
| isopropyl | 58.4 ± 0.5 | 22.4 ± 0.5 |
| methyl | 58.5 ± 0.3 | 23.0 ± 0.3 |
| allyl | 58.6 ± 0.5 | 23.1 ± 0.5 |
| ethyl | 58.6 ± 0.4 | 22.8 ± 0.4 |
| difluoromethyl | 58.7 ± 0.5 | 24.7 ± 0.5 |
| benzyl | 58.9 ± 0.8 | 23.7 ± 0.8 |
| propargyl | 58.9 ± 0.5 | 23.5 ± 0.5 |
| chloromethyl | 59.4 ± 0.4 | 25.6 ± 0.4 |
| carboxymethyl | 59.6 ± 0.6 | 23.9 ± 0.6 |
| methoxymethyl | 59.9 ± 0.5 | 24.6 ± 0.5 |
| fluoromethyl | 59.9 ± 0.4 | 25.8 ± 0.4 |
| 2-hydroxyethyl | 60.2 ± 0.5 | 23.4 ± 0.5 |
| 2-oxopropyl | 60.5 ± 0.6 | 23.7 ± 0.6 |
| hydroxymethyl | 61.4 ± 0.4 | 26.0 ± 0.4 |
| amino | 61.7 ± 0.4 | 30.8 ± 0.4 |
| carboxy | 61.8 ± 0.5 | 28.4 ± 0.5 |
| formyl | 62.1 ± 0.4 | 27.6 ± 0.4 |
| dihydroxyboryl | 64.2 ± 0.5 | 24.2 ± 0.5 |